Halogen transfer: 4 computed examples (gas phase, no zero-point energy; relative to the pair in contact; products in contact; closed-shell steps only; machine-learned potential)

(barrier, reaction energy; kcal/mol)
C[S-].N#CCl → CSCl.[C-]#N: 2.6 ± 0.4, 1.8 ± 0.3
C=[OH+].N#Cc1ccc(C(F)(F)F)cc1 → N#Cc1ccc([C+](F)F)cc1.OCF: 6.1 ± 1.0, -1.9 ± 1.0
C=[O+]C.N#Cc1ccc(C(F)(F)F)cc1 → COCF.N#Cc1ccc([C+](F)F)cc1: 19.7 ± 1.1, 13.3 ± 1.1
N#COC(F)(F)F.O=[N+]=O → N#C[O+]=C(F)F.O=[N+]([O-])F: 72.0 ± 0.7, 71.0 ± 0.7